[R]C(C(=O)O)C(=O)O (loss of carbon dioxide): calculated barriers for 8 substituents R (gas phase, electronic energies; products apart; closed-shell steps only; lowest routes found)

R = isopropyl: CC(C)C(C(=O)O)C(=O)O → CC(C)CC(=O)O.O=C=O

R,barrier / kcal/mol,reaction energy / kcal/mol
methoxy,66.2 ± 0.4,-10.6 ± 0.4
allyl,73.2 ± 0.4,-8.2 ± 0.4
hydroxymethyl,73.4 ± 0.4,-8.8 ± 0.4
2-thienyl,74.0 ± 0.8,-9.1 ± 0.8
aminomethyl,74.1 ± 0.6,-8.3 ± 0.6
methoxymethyl,75.2 ± 0.4,-8.9 ± 0.4
propargyl,76.5 ± 0.4,-8.8 ± 0.4
isopropyl,77.7 ± 0.4,-7.9 ± 0.4